CC(=C=O)[Si](C)(C)C with 7 partners: lowest computed barriers found (electronic energies, gas phase; relative to separate molecules; machine-learned potential, ±4 kJ/mol)

- 1,3-butadiene → CC1([Si](C)(C)C)CC=CCC1=O (barrier 137 kJ/mol, reaction energy -163 kJ/mol)
- boron trifluoride → C/C(=C(\F)OB(F)F)[Si](C)(C)C (barrier 99 kJ/mol, reaction energy 16 kJ/mol)
- ammonia → C/C(=C(\N)O)[Si](C)(C)C (barrier 130 kJ/mol, reaction energy -30 kJ/mol)
- nitrone → CC(=C=O)CN(C)O[Si](C)(C)C (barrier 116 kJ/mol, reaction energy -155 kJ/mol)
- methanethiol → CSC(=O)C(C)[Si](C)(C)C (barrier 145 kJ/mol, reaction energy -124 kJ/mol)
- furan → C[C@@]1([Si](C)(C)C)C(=O)[C@@H]2C=C[C@H]1O2 (barrier 144 kJ/mol, reaction energy -28 kJ/mol)
- dimethylamine → CC(C(=O)N(C)C)[Si](C)(C)C (barrier 155 kJ/mol, reaction energy -143 kJ/mol)